Isomers by computed energy, kcal/mol (gas phase, electronic energies; best shapes found)

CC1CCCC(=O)S1 < O=C1CCCCCS1 < CC1CCC=C(O)S1 < C/C=C/CCC(=O)S < C/C=C/CCC(O)=S < C=CCCCC(O)=S < CC(=S)CCCC=O
0.0, 3.6 ± 0.6, 15.0 ± 0.6, 17.8 ± 0.6, 19.9 ± 0.6, 22.4 ± 0.6, 24.9 ± 0.6

---

CP(C)CC#N < CP1CC=NC1 < [C-]#[N+]P(C)CC < [C-]#[N+]CP(C)C < [C-]#[N+]P(=C)(C)C < CP(C)C1=NC1 < CP(C)C1C=N1 < C=NC#P(C)C
0.0, 7.8 ± 0.4, 14.1 ± 0.4, 24.4 ± 0.4, 37.0 ± 0.4, 41.5 ± 0.4, 47.5 ± 0.4, 48.6 ± 0.4

---

CCC#CC#CC(=S)CC < CCC#CC(=S)C#CCC < CCC#C[C-]1C2=C(CC)[S+]21
0.0, 5.1 ± 0.7, 69.7 ± 0.7

---

CC(C)C(Cl)C[SiH3] < C[C@H](C[SiH3])[C@@H](C)Cl < CC(C)CC([SiH3])Cl
0.0, 0.4 ± 0.5, 2.9 ± 0.5

---

Cc1nc(O)c(C)s1 < C=C1NC(=O)C(C)S1 < C=C1N=C(O)C(C)S1 < C=C/C(O)=N\C(C)=S < C=C/C(O)=N\C(=C)S < C=C1[N-]C(O)C(C)=[S+]1
0.0, 2.0 ± 0.6, 11.6 ± 0.6, 25.9 ± 0.6, 35.4 ± 0.6, 63.4 ± 2.1

---

C=C(C(=O)Br)C(C)(C)O < C=C(C(C)=O)C(C)(O)Br < C=C1[C@@](C)(O)C[C@@]1(O)Br < C[C@]12O[C@@]1(Br)C[C@]2(C)O
0.0, 3.7 ± 0.6, 20.9 ± 0.6, 32.9 ± 0.6

---

N#CCOC(F)(F)F < [C-]#[N+]COC(F)(F)F < [C-]#[N+]C(F)(F)OCF < FC(F)(F)OC1C=N1 < C=N[C]OC(F)(F)F
0.0, 19.7 ± 0.6, 29.8 ± 0.6, 34.4 ± 0.6, 45.3 ± 0.6

---

C/C(C=O)=C1/CC(P)CO1 < C/C(=C/O)C1=CC(P)CO1 < C=C(OCC=P)C(C)C=O < CC1=COP[C@@H]2CO[C@@H]1C2
0.0, 6.4 ± 0.7, 25.9 ± 0.7, 50.4 ± 0.8

---

N=C(O)C=S < O=C1NC1S < N=C1OC1S
0.0, 22.8 ± 0.3, 26.8 ± 0.3

---

NCC(CCl)C(F)=S < NC/C(CCl)=C(\F)S < C=C(CN)C(F)(S)Cl
0.0, 7.0 ± 0.6, 9.9 ± 0.6